Isomers by computed energy, kcal/mol (electronic energies, gas phase; best shapes found; from a machine-learned potential, ±0.7 kcal/mol)

isomer,energy
CC(=O)NC(F)(F)F,0.0
C/C(O)=N\C(F)(F)F,6.4
CC(=N)OC(F)(F)F,13.0
C=C(O)NC(F)(F)F,20.8

---

isomer,energy
C[C@@H]1CC=C([C@@H](C)N)C1=O,0.0
CC1=C(O)C(C(C)N)=CC1,8.1
C[C@@H]1C=CC([C@@H](C)N)=C1O,10.2
C[C@@H]1CC[C@@]2(N[C@@H]2C)C1=O,11.8
CC/C=C\C(=C=O)C(C)N,28.3

---

isomer,energy
CC1(CCO)[BH-]2[SiH2][S+]21,0.0
OCCC1(BS)C[SiH2]1,1.8
OCCC1(C[SiH3])BS1,6.9
OCCC12C[SiH2][BH-]1[SH+]2,21.4

---

isomer,energy
C=C/C(C)=C(\C)C(=N)CC,0.0
C=C(C/C=C\C)C(=N)CC,3.0
C=CC(=C)/C(C)=C(\N)CC,3.0
C=C[C@@H]1C[C@@]1(C)C(=N)CC,10.0
C=C[C@@H]1C[C@@]1(C)/C(N)=C/C,11.6